Calculated reactions, lowest barriers found (electronic energies, gas phase; products apart; machine-learned potential, ±1.8 kJ/mol)

C[SiH](N)/N=C/S

| product | barrier (kJ/mol) | reaction energy (kJ/mol) | kind |
|---|---|---|---|
| C[SiH](N)NC=S | 112 | -58 | [1,3] hydrogen shift |
| C[SiH](N)N=C=S.[H][H] | 295 | 2 | loss of hydrogen |